Easiest reactions found, calculated (electronic energies, gas phase; reactants and products apart; closed-shell steps only)

CC(=O)NCF.O[C@H](Cl)[C@@H]1CN1
→ C[C@@](O)(NCF)O[C@H](Cl)[C@@H]1CN1: Ea = 33.6 ± 0.8 kcal/mol   reaction energy 1.8 ± 0.8 kcal/mol  (addition)
C/N=C(\C)C(Cl)N=O
→ CN/C(C)=C(/Cl)N=O: Ea = 44.3 ± 0.6 kcal/mol   reaction energy -9.8 ± 0.6 kcal/mol  ([1,3] hydrogen shift)
→ C/N=C(C)/C(Cl)=N\O: Ea = 63.6 ± 0.6 kcal/mol   reaction energy -15.8 ± 0.6 kcal/mol  ([1,3] hydrogen shift)
→ C=N/C(C)=C/N=O.Cl: Ea = 66.2 ± 2.1 kcal/mol   reaction energy 10.8 ± 0.6 kcal/mol  (loss of hydrogen chloride)
CCC1=C(O)CCCC1
→ CCC1CCCCC1=O: Ea = 63.9 ± 0.4 kcal/mol   reaction energy -9.8 ± 0.4 kcal/mol  ([1,3] hydrogen shift)
→ C.C=C1CCCCC1=O: Ea = 65.9 ± 0.4 kcal/mol   reaction energy 10.9 ± 0.4 kcal/mol  (loss of methane)
→ CCCCC(=C=O)CC: Ea = 90.8 ± 0.4 kcal/mol   reaction energy 16.8 ± 0.4 kcal/mol
→ C=CCC(CC)C(=C)O: Ea = 91.8 ± 0.5 kcal/mol   reaction energy 21.7 ± 0.4 kcal/mol
→ C=CCC(O)C(=C)CC: Ea = 92.7 ± 0.4 kcal/mol   reaction energy 27.6 ± 0.4 kcal/mol
C[C@H](/C=C\S)[C@](C)(O)CN
→ C/C=C\CS.CC(=O)CN: Ea = 55.4 ± 0.7 kcal/mol   reaction energy 15.5 ± 0.7 kcal/mol
→ C[C@@H]1[C@@H](CS)NC[C@@]1(C)O: Ea = 63.8 ± 0.8 kcal/mol   reaction energy -7.5 ± 0.7 kcal/mol
→ C.CC(O)(/C=C/C=S)CN: Ea = 65.0 ± 0.7 kcal/mol   reaction energy 19.6 ± 0.7 kcal/mol  (loss of methane)
→ C/C(=C\N)C(C)/C=C\S.O: Ea = 77.5 ± 0.7 kcal/mol   reaction energy 14.6 ± 0.7 kcal/mol  (loss of water)
→ C.CC(/C=C\S)C(=O)CN: Ea = 87.3 ± 0.7 kcal/mol   reaction energy 10.9 ± 0.7 kcal/mol  (loss of methane)
→ CC(=O)CN.CC/C=C\S: Ea = 89.6 ± 0.7 kcal/mol   reaction energy 14.6 ± 0.7 kcal/mol
→ CC(=O)C(C)/C=C\S.CN: Ea = 95.6 ± 0.7 kcal/mol   reaction energy 15.4 ± 0.7 kcal/mol  (loss of methylamine)